Computed reactions, easiest found (gas phase, electronic energies; relative to separate molecules; products apart, ions in contact; closed-shell steps only)

**N/C(O)=C\C(CO)CBr**
* [NH3+]/C([O-])=C\C(CO)CBr, barrier 166 ± 3 kJ/mol, ΔE 82 ± 3 kJ/mol  ([1,3] hydrogen shift)
* Br.C=C(/C=C(\N)O)CO, barrier 222 ± 3 kJ/mol, ΔE 70 ± 3 kJ/mol  (loss of hydrogen bromide)
* C=O.NC(O)/C=C/CBr, barrier 243 ± 3 kJ/mol, ΔE 114 ± 3 kJ/mol  (loss of formaldehyde)
* N=C(O)CC(CO)CBr, barrier 261 ± 3 kJ/mol, ΔE -45 ± 3 kJ/mol  ([1,3] hydrogen shift)
* CBr.N=C(O)/C=C/CO, barrier 276 ± 3 kJ/mol, ΔE 55 ± 3 kJ/mol  (loss of bromomethane)
* N=C=CC(CO)CBr.O, barrier 277 ± 3 kJ/mol, ΔE 107 ± 3 kJ/mol  (loss of water)
* CO.N=C(O)/C=C/CBr, barrier 300 ± 3 kJ/mol, ΔE 63 ± 3 kJ/mol  (loss of methanol)

---

**FC(F)(F)ON1C=CCC1**
* FC(F)(F)OC1C=NCC1, barrier 138 ± 3 kJ/mol, ΔE -151 ± 3 kJ/mol  ([1,3] shift of a group)
* C1=CCN=C1.OC(F)(F)F, barrier 144 ± 3 kJ/mol, ΔE -115 ± 3 kJ/mol
* C1=CN=CC1.OC(F)(F)F, barrier 165 ± 3 kJ/mol, ΔE -108 ± 3 kJ/mol
* C=CC=[N+]=C.[O-]C(F)(F)F, barrier 241 ± 3 kJ/mol, ΔE 94 ± 3 kJ/mol

---

**FCC#CNS.NNC(O)NP**
* NNC(NP)O/C(=C/NS)CF, barrier 187 ± 4 kJ/mol, ΔE -132 ± 4 kJ/mol  (addition)

---

**C=C(O)[C@@H](C)C(=C)[C@@H](C)N**
* C/C=C(\C)C(C)N.C=C=O, barrier 183 ± 3 kJ/mol, ΔE 76 ± 3 kJ/mol  (loss of ketene)
* C=C1[C@@H](C)N[C@](C)(O)[C@H]1C, barrier 226 ± 3 kJ/mol, ΔE -57 ± 3 kJ/mol
* C=C(/C(C)=C(\C)O)C(C)N, barrier 346 ± 3 kJ/mol, ΔE 7 ± 3 kJ/mol  ([1,3] hydrogen shift)
* C=C1[C@@H](C)NC[C@@H](O)[C@H]1C, barrier 454 ± 3 kJ/mol, ΔE -33 ± 3 kJ/mol

---

**C[C@@H]1CNN[C@@H]1Cl**
* CC1C=NNC1.Cl, barrier 97 ± 2 kJ/mol, ΔE 29 ± 2 kJ/mol  (loss of hydrogen chloride)
* C=N.C[C@@H]1N[C@@H]1Cl, barrier 367 ± 9 kJ/mol, ΔE 119 ± 2 kJ/mol

---

**COC(=O)N1C=CCC1**
* C1=CCN=C1.COC=O, barrier 319 ± 3 kJ/mol, ΔE 110 ± 3 kJ/mol
* C/C=C\C=N\C(=O)OC, barrier 346 ± 3 kJ/mol, ΔE 58 ± 3 kJ/mol
* C1=CN=CC1.COC=O, barrier 415 ± 3 kJ/mol, ΔE 118 ± 3 kJ/mol